Lowest calculated barriers found (gas phase, electronic energies; products apart; closed-shell steps only; from a machine-learned potential, ±0.5 kcal/mol)

Start: CNC1(N)COC1
* CN.N=C1COC1, barrier 55 kcal/mol   ΔE 19 kcal/mol  (loss of methylamine)
* C/N=C(\N)COC, barrier 58 kcal/mol   ΔE -16 kcal/mol
* CNC(=N)COC, barrier 59 kcal/mol   ΔE -17 kcal/mol
* CNCC1(N)CO1, barrier 65 kcal/mol   ΔE -3 kcal/mol

---

Start: COP(=O)(Cc1ccc([N+](=O)[O-])cc1)OC
* COP(=O)(Cc1ccc(ON=O)cc1)OC, barrier 65 kcal/mol   ΔE 1 kcal/mol  ([1,2] shift of a group)

---

Start: CC1(CO)NC1=S
* CC1(CO)SC1=N, barrier 24 kcal/mol   ΔE -13 kcal/mol  ([1,3] shift of a group)
* CC(CO)N=C=S, barrier 44 kcal/mol   ΔE -31 kcal/mol
* CC1(CO)N=C1S, barrier 59 kcal/mol   ΔE 6 kcal/mol  ([1,3] hydrogen shift)
* CC(=N)C(=S)CO, barrier 63 kcal/mol   ΔE -19 kcal/mol
* C=O.CC1=C(S)N1, barrier 68 kcal/mol   ΔE 60 kcal/mol  (loss of formaldehyde)

---

Start: O=C=C(O)N(C=O)CSS
* O=CN1CS(=S)C(=O)C1O, barrier 26 kcal/mol   ΔE -11 kcal/mol
* O=CN1CSSC1(O)C=O, barrier 30 kcal/mol   ΔE -25 kcal/mol
* O=C[N+](=C\SS)/C(O)=C/[O-], barrier 37 kcal/mol   ΔE 16 kcal/mol  ([1,4] hydrogen shift)